Computed reactions, easiest found (electronic energies, gas phase; products apart; machine-learned potential)

Start: CCC1(O)P(Cl)C1(C)C
* CCC(=O)C(C)(C)PCl, barrier 150 ± 9 kJ/mol, ΔE = -42 ± 3 kJ/mol
* C=C(C)C(O)(CC)PCl, barrier 193 ± 3 kJ/mol, ΔE = 20 ± 3 kJ/mol
* CCC1(Cl)P(O)C1(C)C, barrier 265 ± 3 kJ/mol, ΔE = 3 ± 3 kJ/mol
* CCC(=O)P(Cl)C(C)C, barrier 316 ± 3 kJ/mol, ΔE = -43 ± 3 kJ/mol
* C/C=C1\P(Cl)C1(C)C.O, barrier 321 ± 3 kJ/mol, ΔE = 77 ± 3 kJ/mol  (loss of water)

---

Start: N#CN1C(=N)N=C2CC21
* C=C1C=[N+](C#N)C(=N)[N-]1, barrier 2 ± 3 kJ/mol, ΔE = -104 ± 3 kJ/mol  (ring opening)
* [C-]#[N+]C(=N)N(C#N)C=C, barrier 68 ± 3 kJ/mol, ΔE = -100 ± 3 kJ/mol
* N#C/N=C1\CC1N=C=N, barrier 232 ± 3 kJ/mol, ΔE = -50 ± 3 kJ/mol

---

Start: B1CCC2=CCCCOC12
* O=CCCCC1=CBCC1, barrier 199 ± 3 kJ/mol, ΔE = -59 ± 3 kJ/mol
* B1CCC2=CCCCC2O1, barrier 278 ± 3 kJ/mol, ΔE = -232 ± 3 kJ/mol
* C=CC/C=C1/CCBC1O, barrier 296 ± 3 kJ/mol, ΔE = 45 ± 3 kJ/mol
* OCC/C=C\C1=CBCC1, barrier 298 ± 3 kJ/mol, ΔE = -20 ± 3 kJ/mol